Calculated reactions (electronic energies, gas phase; machine-learned potential)

CC(CO)=C1C=CC(=[NH2+])C=C1
- C[C@@H]1[C@H](O)C12C=CC(=[NH2+])C=C2: Ea = 29.7 ± 0.8 kcal/mol
- C/C(C=[OH+])=C1\C=CC(N)=CC1: Ea = 50.1 ± 0.8 kcal/mol  ([1,4] hydrogen shift)
- C.[NH2+]=C1C=CC(=CC=O)C=C1: Ea = 121.4 ± 0.8 kcal/mol  (loss of methane)

ON1[C]C=CC1
- C=CC=C=NO: Ea = 30.8 ± 0.4 kcal/mol  (ring opening)
- C1#[N+]CC=C1.[OH-]: Ea = 39.6 ± 2.0 kcal/mol  (dissociation)